Computed reactions and their energies (gas phase, electronic energies; products apart; ±0.03 eV)

reactant: CC1=[CH:1]O[C@@H](F)[C@@:2]1(C)[Cl:3]
product: CC1=[C:2](C)[C@H](F)O[C@@H:1]1[Cl:3]
bonds: broken C2-Cl3; formed C1-Cl3
reaction energy: -0.24 eV

reactant: CC1=CO[C@@H](F)[C@@:1]1([CH3:2])[Cl:3]
product: CC1=COC(F)[C:1]1=[CH2:2].[ClH:3]
bonds: broken C1-Cl3, C2-H4; formed Cl3-H4
reaction energy: 0.64 eV

reactant: CC1=C[O:1][C@@H:2](F)[C@@:3]1(C)[Cl:4]
product: C/C(C=[O:1])=[C:3](\C)[CH:2](F)[Cl:4]
bonds: broken O1-C2, C3-Cl4; formed C2-Cl4
reaction energy: 0.34 eV

reactant: C[C@]1(Cl)[C:1](C)=CO[C@H:2]1F
product: C[C@]1(Cl)[C@@H:1](C)C=[O+][C-:2]1F
bonds: broken C2-H3; formed C1-H3
reaction energy: 2.22 eV

reactant: CC1=C[O:1][C@@H:2](F)[C@:3]1(Cl)[CH3:4]
product: C/C(C=[O:1])=[C:3](\Cl)[CH:2](F)[CH3:4]
bonds: broken O1-C2, C3-C4; formed C2-C4
reaction energy: 0.27 eV

reactant: CC1=[CH:1][O:2][C@@H:3](F)[C@@]1(C)Cl
product: CC(C(C)(Cl)[C:3](F)=[O:2])=[CH2:1]
bonds: broken C1-O2, C3-H4; formed C1-H4
reaction energy: -0.27 eV